Computed reactions and their energies (gas phase, electronic energies; products apart; from a machine-learned potential, ±0.5 kcal/mol)

{
 "reactant": "C=COC(C)(C)C=C",
 "reactions_kcal_mol": [
  {
   "product": "CC(C)=CCCC=O",
   "reaction_energy": -17,
   "type": "[3,3] sigmatropic shift"
  },
  {
   "product": "C=CC(=C)C.CC=O",
   "reaction_energy": 3,
   "type": "loss of acetaldehyde"
  },
  {
   "product": "C=C=O.CC=C(C)C",
   "reaction_energy": 4,
   "type": "loss of ketene"
  },
  {
   "product": "C=C=C(C)C.CC=O",
   "reaction_energy": 17,
   "type": "loss of acetaldehyde"
  },
  {
   "product": "C=CC(=C)C.C=CO",
   "reaction_energy": 13
  }
 ]
}